Calculated reaction energies (gas phase, no zero-point energy; relative to separate molecules; from a machine-learned potential, ±0.6 kcal/mol)

C=CC(=C)OC.NCS
1. C=CC(C)(OC)SCN; ΔE = -15.2 kcal/mol
2. CO/C(C)=C/CNCS; ΔE = -13.9 kcal/mol
3. CO/C(C)=C\CNCS; ΔE = -12.6 kcal/mol